[1,5] shift of a group, calculated (gas phase, no zero-point energy; closed-shell steps only; machine-learned potential)

barrier, reaction energy in kcal/mol
- CPC1(C)C=NC=N1 → CPC1N=CN=C1C: 15.8 ± 0.6, -4.2 ± 0.6
- C=C(/C(C)=C\N(C)O)C(C)O → C/N=C/C(C)=C(\CO)C(C)O: 42.9 ± 2.1, -35.6 ± 0.8
- C/C=N\C(Cl)=C=CF → C#C/C(Cl)=N\C(C)F: 47.5 ± 0.6, -8.7 ± 0.6
- CC/C(Cl)=C(/C)N=S → C=C(Cl)/C(C)=N\SC: 52.6 ± 2.1, -9.8 ± 2.1
- C=C1C=C(CCl)C(O)P1 → O/C=C(/C=C1/CP1)CCl: 53.9 ± 0.7, 23.0 ± 0.6
- C=C(/C(C)=C\N(C)O)C(C)O → CC/C(=C(C)\C=N\O)C(C)O: 58.7 ± 0.8, -14.2 ± 0.8
- C=C1C=C(Cl)N(P)C1 → P/N=C(\Cl)C=C1CC1: 59.1 ± 0.6, 21.6 ± 0.6
- FC1=CCCC1=S → C=C/C(F)=C1\CS1: 60.2 ± 2.1, 28.8 ± 0.5
- O=[N+]([O-])C1C=C[NH+]=C1 → N=CC1C=CO[N+]1=O: 68.9 ± 0.6, 23.2 ± 0.6
- C/C=C1\CON=C1C → C/C(N=O)=C1/CC1C: 75.8 ± 0.6, 43.4 ± 0.6